Calculated relative energies of isomers, kJ/mol (gas phase, no zero-point energy; best shapes found; ±2 kJ/mol)

isomer,energy
C=C1CCC(C)=C1Cl,0
C=C(C)C(Cl)=C=CC,139
C=C=C(Cl)/C(C)=C/C,146
C#C/C(Cl)=C(/C)CC,149
C=C=C(Cl)C(=C)CC,152
C=C=C(Cl)/C(C)=C\C,153
C=C=C(Cl)C1(C)CC1,183

isomer,energy
C=C1C(C)=C(C)SC1(C)N,0
C=C(C(C)=N)C(C)C(C)=S,69
C=C(C(C)=N)/C(C)=C(/C)S,81
C=C(N)C(=C)C(C)C(C)=S,93
CC(=S)C1(C)C/C1=C(/C)N,141